Calculated reaction path (gas phase, electronic energies; ±0.6 kcal/mol)

C#CCOC(C)=O.[Cl-] → C=C=CCl.CC(=O)[O-]

14
reactant, positions in Å
C -0.87 -1.02 -1.56
C -0.49 0.32 -1.04
O 0.25 1.11 -1.56
O -1.05 0.54 0.18
C -0.34 1.49 0.99
C 0.86 0.83 1.50
C 1.73 0.02 1.70
H -0.74 -1.04 -2.64
H -1.88 -1.29 -1.27
H -0.17 -1.74 -1.10
H -0.09 2.37 0.41
H -1.02 1.75 1.79
H 2.45 -0.76 1.81
Cl 1.66 -2.93 0.17

14
transition state, 26 kcal/mol above the reactant
C -1.01 -1.10 -1.89
C -0.61 0.18 -1.17
O 0.04 1.04 -1.75
O -1.01 0.21 0.06
C -0.07 1.37 1.11
C 1.04 0.85 1.75
C 1.80 -0.19 1.88
H -0.89 -0.99 -2.96
H -2.04 -1.37 -1.64
H -0.36 -1.89 -1.52
H 0.12 2.10 0.34
H -0.93 1.57 1.73
H 2.68 -0.33 2.48
Cl 1.55 -1.81 0.98

14
product, 9 kcal/mol relative to the reactant
C -2.35 0.36 -2.44
C -1.38 0.55 -1.26
O -0.16 0.61 -1.58
O -1.88 0.61 -0.12
C 0.81 -0.23 1.19
C 1.92 -0.43 1.84
C 3.04 -0.58 2.50
H -2.13 1.09 -3.22
H -3.38 0.45 -2.12
H -2.20 -0.63 -2.87
H 0.75 0.08 0.14
H -0.15 -0.33 1.68
H 3.55 0.20 3.02
Cl 3.87 -2.13 2.63

Changing bonds at start, saddle and product (Å; atoms numbered as listed): O4-C5 1.43, 1.83, 3.11; C7-Cl14 3.32, 1.87, 1.76